Partners for OCCl: lowest computed barriers found (gas phase, no zero-point energy; relative to separate molecules; products apart, ions in contact; closed-shell steps only)

barrier and reaction energy in kJ/mol
N,N-dimethylvinylamine → C=O.CC(Cl)N(C)C   53 ± 2   -27 ± 2
water → C=O.Cl.O   64 ± 1   +62 ± 1
boron trifluoride → F.FB(F)OCCl   89 ± 2   +20 ± 2
pyrrole → C1=CC[NH+]=C1.C=O.[Cl-]   103 ± 2   +58 ± 2
phosphaethene → CPOCCl   125 ± 1   -147 ± 1
furan → C=O.ClC1C=CCO1   158 ± 2   +60 ± 2
1,3-butadiene → C=CCC.O=CCl   160 ± 2   -50 ± 2
acetic acid → CC(=O)OCCl.O   167 ± 2   +1 ± 2
methanethiol → CSCO.Cl   175 ± 2   -20 ± 2
cyclopentadiene → ClCOC1C=CCC1   184 ± 3   -53 ± 2
1-methoxybutadiene → C=CCCOC.O=CCl   203 ± 3   -26 ± 3
2-methoxybutadiene → CO/C(C)=C/CC(O)Cl   235 ± 3   -98 ± 3